Calculated barriers (electronic energies, gas phase; relative to separate molecules; from a machine-learned potential, ±0.03 eV)

**CNC.N#CCOC(F)(F)F**

| product | barrier (eV) |
|---|---|
| CN(C)C(=N)COC(F)(F)F | 1.77 |
| C[NH+](C)C(F)(F)OCC#N.[F-] | 3.04 |
| C/N=C(/COC(F)(F)F)NC | 3.35 |